Computed barriers and reaction energies (gas phase, electronic energies; reactants and products apart; closed-shell steps only; machine-learned potential)

reactant: OCC1=[N:1][C@@H]([SH:2])O[C@@H]1Br
product: OCC1=[NH+:1][C@@H]([S-:2])O[C@@H]1Br
bonds: broken S2–H3; formed N1–H3
barrier: 40.2 ± 0.7 kcal/mol
reaction energy: +27.4 ± 0.7 kcal/mol

reactant: OCC1=N[C@@H:1]([SH:2])[O:3][C@@H]1Br
product: OC/C(=N/[CH:1]=[S:2])C(Br)[OH:3]
bonds: broken C1–O3, S2–H4; formed O3–H4
barrier: 42.0 ± 0.6 kcal/mol
reaction energy: +10.8 ± 0.6 kcal/mol

---

reactant: C[C:1](C)([NH:2]O)[S:3]C=[O:4]
product: C(=[S:3])[OH:4].C[C:1](C)=[N:2]O
bonds: broken C1–S3, N2–H5; formed O4–H5
barrier: 19.6 ± 0.6 kcal/mol
reaction energy: +11.2 ± 0.6 kcal/mol

reactant: CC(C)(N[OH:1])S[CH:2]=[O:3]
product: CC1(C)N[O:1][CH:2]([OH:3])S1
bonds: broken O1–H4; formed O1–C2, O3–H4
barrier: 46.9 ± 0.6 kcal/mol
reaction energy: -1.2 ± 0.6 kcal/mol

reactant: CC(C)(NO)[S:1][CH:2]=O
product: CC(C)(NO)[SH:1].[O+]#[C-:2]
bonds: broken S1–C2, C2–H3; formed S1–H3
barrier: 64.4 ± 0.6 kcal/mol
reaction energy: +6.7 ± 0.6 kcal/mol

---

reactant: C#CO[PH:1]CF.O=CS[C:2]#[C:3]Br
product: C#CO[PH:1]1(CF)[C:2](SC=O)=[C:3]1Br
bonds: formed P1–C2, P1–C3
barrier: 20.2 ± 0.8 kcal/mol
reaction energy: -17.6 ± 0.8 kcal/mol

reactant: FCPO[C:2]#[CH:1].O=C[S:3]C#[C:4]Br
product: O=C[S:3]1#C[C:4](Br)=[C:2](OPCF)[CH:1]=1
bonds: formed C1–S3, C2–C4
barrier: 29.1 ± 0.9 kcal/mol
reaction energy: -26.7 ± 0.8 kcal/mol

---

reactant: NO[C@H]1[NH:1][C@H:2]1[OH:3]
product: NOC([NH2:1])[CH:2]=[O:3]
bonds: broken N1–C2, O3–H4; formed N1–H4
barrier: 42.7 ± 0.4 kcal/mol
reaction energy: -20.5 ± 0.4 kcal/mol

reactant: NO[C@H]1[NH:1][C@H:2]1[OH:3]
product: NOC1[N:1]=[CH:2]1.[OH2:3]
bonds: broken N1–H4, C2–O3; formed O3–H4
barrier: 63.2 ± 0.4 kcal/mol
reaction energy: +21.7 ± 0.4 kcal/mol

reactant: N[O:1][C@@H:2]1[C@H](O)[NH:3]1
product: N[OH:1].OC1[CH:2]=[N:3]1
bonds: broken O1–C2, N3–H4; formed O1–H4
barrier: 63.4 ± 0.4 kcal/mol
reaction energy: +25.9 ± 0.4 kcal/mol

reactant: NO[C@@H:1]1[NH:2][C@@H:3]1O
product: NO/[CH:1]=[N:2]/[CH2:3]O
bonds: broken C1–C3, N2–H4; formed C3–H4
barrier: 66.3 ± 0.4 kcal/mol
reaction energy: -16.9 ± 0.4 kcal/mol